Dissociation, calculated (electronic energies, gas phase; products in contact; machine-learned potential)

barrier, reaction energy in kJ/mol
- CCC(S)C(=O)C(N)(N)Cl → CCC(S)C(=O)C(N)=[NH2+].[Cl-]: 33 ± 3, -32 ± 3
- CCPC(C)(Cl)NN → CCP/C(C)=[NH+]/N.[Cl-]: 47 ± 2, 44 ± 2
- N#C[C@](F)(N=S)[C@H](N)N=O → N#C/C(F)=N/[S-].NC=[N+]=O: 103 ± 9, 30 ± 9
- C=CC(=C=C=C=N)C(C)(N)Cl → C=CC(=C=C=C=N)C(C)=[NH2+].[Cl-]: 70 ± 3, 21 ± 3
- CC[C@H](Cl)[C@](Cl)(NC)C(C)C → CCC(Cl)/C(=[NH+]\C)C(C)C.[Cl-]: 61 ± 3, 14 ± 3
- OOC#CS → O=C=C=[SH+].[OH-]: 3 ± 2, -20 ± 8
- N#CC1=C(N)NCC1Cl → N#CC1=CC[NH+]=C1N.[Cl-]: 82 ± 3, -15 ± 3
- C#CC([SiH3])N(C)SON(C)S → C#CC([SiH3])N(C)S[O-].CN=[SH+]: 46 ± 9, 24 ± 9
- CC(=C=C(N)S)NN → C/C(C#CN)=[NH+]\N.[SH-]: 131 ± 3, 102 ± 2